Computed reactions and their energies (gas phase, no zero-point energy; products apart; closed-shell steps only; machine-learned potential, ±0.6 kcal/mol)

reactant: CSC1(/C=[N:1]/[OH:2])CCC1
product: CSC1(/C=[NH+:1]/[O-:2])CCC1
bonds: broken O2–H3; formed N1–H3
reaction energy: 12.7 kcal/mol

reactant: CSC1(/[CH:1]=[N:2]/[OH:3])CCC1
product: CSC1([C:1]#[N:2])CCC1.[OH2:3]
bonds: broken C1–H4, N2–O3; formed O3–H4
reaction energy: -30.2 kcal/mol

reactant: C[S:1][C:2]1(/C=N/[OH:3])CCC1
product: C(N=[O:3])=[C:2]1CCC1.C[SH:1]
bonds: broken S1–C2, O3–H4; formed S1–H4
reaction energy: 37.5 kcal/mol